Easiest calculated reactions found for ClCC1CS1, by partner (electronic energies, gas phase; relative to the pair in contact; products in contact; ±0.5 kcal/mol)

| partner | products | barrier (kcal/mol) | reaction energy (kcal/mol) |
|---|---|---|---|
| methanethiolate | C=CCSSC.[Cl-] | 8.1 | -32.8 |
| borohydride | B.CC([S-])CCl | 15.2 | -7.8 |
| methoxide | COCC([S-])CCl | 2.8 | -35.1 |
| hydroperoxide ion | C=C1CS1.OO.[Cl-] | 4.2 | -21.1 |
| cyanide | N#CCC([S-])CCl | 11.5 | -31.0 |
| cyanomethanide | N#CCC(C[S-])CCl | 9.4 | -43.8 |